Lowest calculated barriers found (gas phase, electronic energies; from a machine-learned potential, ±0.7 kcal/mol)

From C[SiH2]/C(Cl)=C(/C)N1C=NN1

| product | barrier (kcal/mol) | reaction energy (kcal/mol) |
|---|---|---|
| C[SiH2]/C(Cl)=C(C)\N=C\N=N | 18 | -25 |